Isomers by computed energy, kcal/mol (gas phase, electronic energies; best shapes found; from a machine-learned potential, ±0.7 kcal/mol)

| isomer | energy |
|---|---|
| O=C/C(S)=N/CC(O)CCl | 0 |
| O=C[C@@]1(S)NC[C@H](CCl)O1 | 2 |
| O[C@@H](CCl)CN1C(=S)[C@@H]1O | 28 |